Lowest calculated barriers found (gas phase, no zero-point energy; reactants and products apart; closed-shell steps only)

CO[C@]1(C)CN=N[C@@H]1C
* CC1=CN=NC1C.CO, Ea = 62.8 ± 0.6 kcal/mol, ΔE = 11.4 ± 0.6 kcal/mol
* C.COC1(C)C=NN=C1, Ea = 80.0 ± 0.6 kcal/mol, ΔE = 18.6 ± 0.6 kcal/mol


CCOC#CC(C)NN
* C=C.CC(C=C=O)NN, Ea = 33.4 ± 0.6 kcal/mol, ΔE = -11.4 ± 0.7 kcal/mol
* CCOC#CC(C)=N.N, Ea = 66.5 ± 0.6 kcal/mol, ΔE = -17.8 ± 0.6 kcal/mol
* CCO/C=C1\C(C)N1N, Ea = 75.0 ± 0.6 kcal/mol, ΔE = -2.5 ± 0.7 kcal/mol


OC1=C(Br)C(=S)O1
* O=C(O)C(Br)=C=S, Ea = 0.7 ± 0.5 kcal/mol, ΔE = -30.2 ± 0.5 kcal/mol


CCC#CN(O)C(C)=O
* C=C=O.CCC=C=NO, Ea = 53.9 ± 0.6 kcal/mol, ΔE = 23.7 ± 0.6 kcal/mol
* CCC(O)=C=NC(C)=O, Ea = 54.6 ± 2.1 kcal/mol, ΔE = -34.8 ± 0.6 kcal/mol
* CCC=C=[N+]([O-])C(C)=O, Ea = 60.5 ± 0.6 kcal/mol, ΔE = 13.9 ± 0.6 kcal/mol
* CC=C=C=NC(C)=O.O, Ea = 68.4 ± 0.7 kcal/mol, ΔE = -15.7 ± 0.7 kcal/mol


C=C(C)/C(C(C)=O)=C1/CP1C
* C=C1C(C(C)=O)=C(C)CP1C, Ea = 25.5 ± 0.8 kcal/mol, ΔE = -29.6 ± 0.8 kcal/mol


NC(C#CF)=C1CCC1
* NC(=C=CF)C1=CCC1, Ea = 34.5 ± 0.6 kcal/mol, ΔE = -14.7 ± 0.6 kcal/mol
* NC(=C=CF)[C@@]12C[C@@H]1C2, Ea = 68.6 ± 0.6 kcal/mol, ΔE = 3.3 ± 0.6 kcal/mol


CNCC(C)(O)CO
* C=C(CO)CNC.O, Ea = 75.8 ± 0.6 kcal/mol, ΔE = 16.5 ± 0.6 kcal/mol
* C.CNCC(=O)CO, Ea = 85.2 ± 0.6 kcal/mol, ΔE = 10.1 ± 0.6 kcal/mol
* CC(=O)CO.CNC, Ea = 89.4 ± 0.6 kcal/mol, ΔE = 12.9 ± 0.6 kcal/mol
* C=O.CNCC(C)O, Ea = 101.8 ± 0.6 kcal/mol, ΔE = 21.6 ± 0.6 kcal/mol


CC/C(F)=C(F)/C(Cl)=N\C
* C=N/C(Cl)=C(/F)C(F)CC, Ea = 38.9 ± 0.8 kcal/mol, ΔE = -3.1 ± 0.7 kcal/mol
* CCC1(F)C(F)=C(Cl)N1C, Ea = 58.7 ± 0.7 kcal/mol, ΔE = 12.5 ± 0.7 kcal/mol
* C=NC(Cl)=C=C(F)CC.F, Ea = 86.3 ± 0.8 kcal/mol, ΔE = 25.0 ± 0.7 kcal/mol


O=NC#CC/C=C/[SiH3]
* [SiH3][C@H]1ON=C=C2C[C@@H]21, Ea = 35.9 ± 0.6 kcal/mol, ΔE = 22.3 ± 0.6 kcal/mol
* [O-][N+]#C/C=C\C=C\[SiH3], Ea = 38.8 ± 0.6 kcal/mol, ΔE = -35.1 ± 0.6 kcal/mol
* O=N/C=C1\CC1C=[SiH2], Ea = 47.6 ± 0.6 kcal/mol, ΔE = 11.5 ± 2.1 kcal/mol
* ON=C=C1C/C1=C/[SiH3], Ea = 72.5 ± 0.6 kcal/mol, ΔE = 2.3 ± 0.6 kcal/mol


NC12CCC=C1CS2
* N=C1CCC=C1CS, Ea = 13.0 ± 0.6 kcal/mol, ΔE = -17.5 ± 0.6 kcal/mol
* C=C=CCCC(N)=S, Ea = 48.3 ± 2.1 kcal/mol, ΔE = 5.0 ± 0.6 kcal/mol
* C1=CC2=C(C1)SC2.N, Ea = 62.9 ± 0.6 kcal/mol, ΔE = 19.2 ± 0.6 kcal/mol


CC[C@]1(C)CC[C@@H](N)O1
* CCC(C)(O)CCC=N, Ea = 55.0 ± 0.6 kcal/mol, ΔE = 11.4 ± 0.6 kcal/mol
* CCC(C)(N)CCC=O, Ea = 76.2 ± 0.6 kcal/mol, ΔE = 8.5 ± 0.6 kcal/mol
* CC/C(C)=C\CC(N)O, Ea = 82.2 ± 0.6 kcal/mol, ΔE = 12.5 ± 0.6 kcal/mol
* CC/C(C)=C/CC(N)O, Ea = 84.2 ± 0.6 kcal/mol, ΔE = 11.6 ± 0.6 kcal/mol
* CCC(C)CCC(N)=O, Ea = 87.1 ± 2.1 kcal/mol, ΔE = -12.9 ± 0.6 kcal/mol
* C[C@@]1(O)CC[C@H](N)CC1, Ea = 91.7 ± 0.7 kcal/mol, ΔE = -5.4 ± 0.6 kcal/mol
* CCC(C)(CC)OC=N, Ea = 101.6 ± 0.6 kcal/mol, ΔE = 9.2 ± 0.6 kcal/mol


C/C=N/NC=O.C=C/C=C\SN
* C=C[C@H](CSN)[C@@H](C)/N=N/C=O, Ea = 43.6 ± 0.9 kcal/mol, ΔE = -0.3 ± 0.8 kcal/mol
* CC(CC/C=C\SN)/N=N\C=O, Ea = 47.5 ± 0.9 kcal/mol, ΔE = -3.2 ± 0.9 kcal/mol
* C=CC[C@H](SN)[C@H](C)/N=N\C=O, Ea = 50.2 ± 0.9 kcal/mol, ΔE = 5.8 ± 0.9 kcal/mol